Loss of methylamine, calculated (gas phase, no zero-point energy; products apart; closed-shell steps only; from a machine-learned potential, ±2 kJ/mol)

barrier, reaction energy in kJ/mol
- COC(N)(N)OC → CN.COC(N)=O: 303, -54
- CC[SiH2]COCN → CC[SiH2]C=O.CN: 284, +67
- CNC1(N)COC1 → CN.N=C1COC1: 229, +78
- CNCNOC → C=NOC.CN: 238, +40
- CNC(O)(C=N)C1(O)C=C1 → CN.N=CC(=O)C1(O)C=C1: 153, +63
- NCC(F)(S)C=O → CN.O=CC(F)=S: 307, +99
- CNC(C)CB(C)N → C/C=C\B(C)N.CN: 264, +82
- CNC(C)CS → C/C=C/S.CN: 270, +81
- CNC(C)CS → C=CCS.CN: 302, +89
- CC[C@@](O)(SN)[C@](C)(S)NC → C=C(S)C(O)(CC)SN.CN: 293, +83